Computed reactions, easiest found (gas phase, electronic energies; reactants and products apart; closed-shell steps only)

COCC(C)C.O/C=C/P
* CC(C)COCC(P)CO, ΔE -79 ± 3 kJ/mol   barrier 277 ± 9 kJ/mol
* COCC(C)(C)C(O)CP, ΔE -83 ± 3 kJ/mol   barrier 328 ± 3 kJ/mol
* COC[C@@H](C)C[C@@H](O)CP, ΔE -92 ± 3 kJ/mol   barrier 351 ± 3 kJ/mol
* COCC(C)(C)/C=C/P.O, ΔE -31 ± 3 kJ/mol   barrier 392 ± 3 kJ/mol